Reactions found by calculation (electronic energies, gas phase; products apart)

C/C(=[C:1](\C)F)[O:2][CH:3](O)N=[NH:4] → CC([C:1](C)(F)[NH:4]/N=[CH:3]\O)=[O:2] ([3,3] sigmatropic shift): broken O2-C3; formed C1-N4; activation energy 133 ± 3 kJ/mol; reaction energy -137 ± 3 kJ/mol

C/[C:1](F)=C(/OC(O)[N:3]=[NH:4])[CH3:2] → C[C@:1]1(F)C(=[CH2:2])O[C@@H](O)[NH:3][NH:4]1 (rearrangement): broken C2-H5; formed C1-N4, N3-H5; activation energy 198 ± 3 kJ/mol; reaction energy -87 ± 3 kJ/mol

C/C(F)=C(\C)[O:1][CH:2](O)N=[NH:3] → C/C(F)=C(\C)[OH:1].O[CH:2]=[N+]=[N-:3] (fragmentation): broken O1-C2, N3-H4; formed O1-H4; activation energy 210 ± 3 kJ/mol; reaction energy 78 ± 3 kJ/mol

C/C(F)=C(/OC(O)[N:2]=[NH:3])[CH3:1] → C/C(F)=C1/OC(O)[N:2]([NH2:3])[CH2:1]1 (rearrangement): broken C1-H4; formed C1-N2, N3-H4; activation energy 233 ± 9 kJ/mol; reaction energy -54 ± 3 kJ/mol


CC[C:1](C(C)C)([OH:2])[SiH2:3]Br → CC[C@H:1](C(C)C)[Si@H:3](Br)[OH:2] (rearrangement): broken C1-O2, Si3-H4; formed C1-H4, O2-Si3; activation energy 182 ± 3 kJ/mol; reaction energy -188 ± 3 kJ/mol

CC[C:1](C(C)C)([OH:2])[SiH2:3]Br → CC[C@H:1](C(C)C)[Si@@H:3](Br)[OH:2] (rearrangement): broken C1-O2, Si3-H4; formed C1-H4, O2-Si3; activation energy 187 ± 3 kJ/mol; reaction energy -190 ± 3 kJ/mol

CCC(C(C)C)([OH:1])[SiH2:2]Br → CCC(C(C)C)([OH2+:1])[SiH-:2]Br ([1,3] hydrogen shift): broken Si2-H3; formed O1-H3; activation energy 265 ± 3 kJ/mol; reaction energy 230 ± 3 kJ/mol

CC[C:1](C(C)C)([OH:2])[SiH2:3]Br → Br[SiH3:3].CC[C:1](C(C)C)=[O:2] (fragmentation): broken C1-Si3, O2-H4; formed Si3-H4; activation energy 344 ± 3 kJ/mol; reaction energy 48 ± 3 kJ/mol

CC(C)[C:2]([SiH2]Br)([CH2:1]C)[OH:3] → CC(C)[C:2]([SiH2]Br)=[O:3].C[CH3:1] (loss of ethane): broken C1-C2, O3-H4; formed C1-H4; activation energy 370 ± 3 kJ/mol; reaction energy 49 ± 3 kJ/mol

CC(C)[C:3](O)([CH2:2][CH3:1])[SiH2:4]Br → CC(C)[C:3](O)([CH3:1])[CH2:2][SiH2:4]Br (rearrangement): broken C1-C2, C3-Si4; formed C1-C3, C2-Si4; activation energy 406 ± 3 kJ/mol; reaction energy -31 ± 3 kJ/mol